Computed activation energies (gas phase, electronic energies; ±0.5 kcal/mol)

product, barrier (kcal/mol)

**OC12[BH2-][O+]1CCC2**
O=C1[BH2-][OH+]CCC1	32